Calculated reactions, lowest barriers found (gas phase, electronic energies; products apart; closed-shell steps only; ±1.5 kJ/mol)

reaction, barrier, reaction energy (kJ/mol)
CC[C@@H]1[C@H](CC)[C@H]1OC>>CCC/C(=C/OC)CC,316,-38
CC[C@@H]1[C@H](CC)[C@H]1OC>>CCC1=CC1CC.CO,352,161